Calculated barriers (gas phase, electronic energies; relative to separate molecules; closed-shell steps only; machine-learned potential)

reaction, barrier (kJ/mol)
CC(O)CC1=CCC(=N)CC1 >> C=C1CCC(=N)CC1.C=CO  274 ± 3
CC(O)CC1=CCC(=N)CC1 >> C/C=C/C1=CCC(=N)CC1.O  302 ± 3
CC(O)CC1=CCC(=N)CC1 >> CC1=CCC(=N)CC1.CC=O  371 ± 3
CC(O)CC1=CCC(=N)CC1 >> CC/C(=C\CC#N)CC(C)O  425 ± 3
C=COC(=C)Cl >> C#C.CC(=O)Cl  219 ± 2
C=COC(=C)Cl >> Cl[C-]1CCC=[O+]1  267 ± 9
C=COC(=C)Cl >> C#COC=C.Cl  273 ± 2
C=COC(=C)Cl >> C#CCl.CC=O  283 ± 2
C=COC(=C)Cl >> C=C(Cl)CC=O  300 ± 2
C=COC(=C)Cl >> C=CCC(=O)Cl  300 ± 2
CC(Cl)SC#N.O=C(CO)CF >> CC(Cl)SC(=N)O/C(=C\O)CF  147 ± 4
CC(Cl)SC#N.O=C(CO)CF >> CC(Cl)SC(=N)O/C(=C/F)CO  164 ± 4
C/C=C/S[SiH3].O=C1OC(Cl)O1 >> C/C=C/S[SiH2]OC(Cl)OC=O  174 ± 3
C/C=C/S[SiH3].O=C1OC(Cl)O1 >> C[C@H](C=S)[C@@]1(O[SiH3])O[C@H](Cl)O1  186 ± 3
C/C=C/S[SiH3].O=C1OC(Cl)O1 >> C=C[C@H](S[SiH3])[C@@]1(O)O[C@H](Cl)O1  187 ± 3
C/C=C/S[SiH3].O=C1OC(Cl)O1 >> C=C[C@H](O[C@@H]1O[C@H](Cl)O1)S[SiH3]  244 ± 3